Calculated reaction energies (electronic energies, gas phase; relative to separate molecules; machine-learned potential, ±0.8 kcal/mol)

Reactant: CC1=CCC1.c1cc[nH]c1
Product: C[C@@]12CC[C@@H]1[C@H]1C=C[C@@H]2N1
Reaction energy: -9.7 kcal/mol

Reactant: CC1=CCC1.c1cc[nH]c1
Product: C[C@@H]1CC[C@H]1[C@@H]1C=CN=C1
Reaction energy: -9.7 kcal/mol

Reactant: CC1=CCC1.c1cc[nH]c1
Product: C=C1CC[C@@H]1[C@H]1C=CNC1
Reaction energy: 1.0 kcal/mol

* * *

Reactant: C1=C(c2ccccc2)CC1.c1cc[nH]c1
Product: C1=CC2=C3CC[C@@H]3[C@@H]3NC=C[C@@H]3[C@@H]2C=C1
Reaction energy: 11.6 kcal/mol

* * *

Reactant: O=CC1=CCC1.c1cc[nH]c1
Product: O=C[C@@]12CC[C@@H]1[C@H]1C=C[C@@H]2N1
Reaction energy: -9.6 kcal/mol

Reactant: O=CC1=CCC1.c1cc[nH]c1
Product: C1=C[C@@H]2OC=C3CC[C@H]3[C@@H]2N1
Reaction energy: 1.1 kcal/mol

Reactant: O=CC1=CCC1.c1cc[nH]c1
Product: O/C=C1/CCC1c1cc[nH]c1
Reaction energy: -19.4 kcal/mol

Reactant: O=CC1=CCC1.c1cc[nH]c1
Product: O[C@@H](C1=CCC1)[C@@H]1C=CN=C1
Reaction energy: 5.2 kcal/mol

Reactant: O=CC1=CCC1.c1cc[nH]c1
Product: O=CC1(C2C=CN=C2)CCC1
Reaction energy: -9.2 kcal/mol

Reactant: O=CC1=CCC1.c1cc[nH]c1
Product: O=C(C1=CCC1)C1C=CCN1
Reaction energy: -0.1 kcal/mol